Calculated start, saddle point and product (gas phase, no zero-point energy; machine-learned potential, ±1.3 kcal/mol)

C=C(Cl)N1C[SiH]1C → C=C=NC[SiH](C)Cl

15
reactant, positions in Å
C 0.14 0.61 2.45
C 0.54 0.92 1.21
Cl 2.20 1.36 0.92
N -0.21 0.97 0.07
C -1.48 0.18 -0.07
Si -0.25 0.13 -1.43
C 0.80 -1.37 -1.67
H 0.83 0.63 3.27
H -0.90 0.35 2.62
H -2.38 0.78 -0.06
H -1.54 -0.69 0.58
H -0.37 0.98 -2.62
H 0.38 -2.02 -2.44
H 1.80 -1.09 -1.98
H 0.87 -1.93 -0.74

15
transition state, 32 kcal/mol above the reactant
C 0.12 1.10 2.58
C -0.02 1.00 1.28
Cl 1.90 0.78 0.34
N -0.80 1.03 0.24
C -1.53 -0.21 -0.25
Si 0.02 0.14 -1.19
C 1.00 -1.38 -1.61
H 1.06 0.95 3.08
H -0.76 1.37 3.15
H -2.52 0.08 -0.60
H -1.55 -1.02 0.47
H -0.06 1.08 -2.30
H 0.44 -1.96 -2.34
H 1.98 -1.13 -2.01
H 1.14 -2.00 -0.72

15
product, -32 kcal/mol relative to the reactant
C -0.44 1.61 3.00
C -0.77 1.31 1.77
Cl 2.22 0.38 -0.04
N -1.12 1.12 0.62
C -0.90 -0.16 -0.05
Si 0.58 -0.04 -1.20
C 0.85 -1.64 -2.08
H 0.55 1.99 3.22
H -1.15 1.47 3.80
H -1.78 -0.39 -0.65
H -0.75 -0.98 0.67
H 0.40 1.08 -2.13
H -0.03 -1.91 -2.67
H 1.70 -1.57 -2.76
H 1.05 -2.45 -1.37

Changing bonds at start, saddle and product (Å; atoms numbered as listed): C2–Cl3 1.74, 2.15, 3.62; N4–Si6 1.71, 1.87, 2.74; Cl3–Si6 3.61, 2.51, 2.05


C=C(CSC)N=O → CSCC1=NOC1 (ring closure (ring of 4))

14
reactant, positions in Å
C -1.78 -0.88 0.67
C -0.86 0.07 0.55
C -0.58 0.87 -0.68
S 0.60 0.09 -1.82
C 2.04 -0.02 -0.75
N -0.02 0.47 1.68
O -0.12 -0.24 2.66
H -2.41 -1.16 -0.16
H -1.91 -1.40 1.61
H -1.49 1.01 -1.26
H -0.20 1.85 -0.39
H 2.31 0.96 -0.36
H 2.85 -0.40 -1.37
H 1.87 -0.70 0.08

14
transition state, 31 kcal/mol above the reactant
C -1.58 -1.01 0.80
C -0.78 0.15 0.62
C -0.58 0.98 -0.60
S 0.47 0.13 -1.81
C 2.00 0.09 -0.87
N -0.20 0.37 1.78
O -0.30 -0.78 2.40
H -1.77 -1.73 0.01
H -2.27 -1.02 1.64
H -1.52 1.18 -1.11
H -0.13 1.93 -0.32
H 2.35 1.11 -0.67
H 2.74 -0.41 -1.49
H 1.88 -0.45 0.06

14
product, -7 kcal/mol relative to the reactant
C -1.40 -1.09 1.08
C -0.73 0.17 0.68
C -0.60 1.03 -0.51
S 0.33 0.20 -1.83
C 1.94 0.18 -1.04
N -0.11 0.29 1.81
O -0.70 -0.92 2.35
H -1.08 -1.99 0.56
H -2.48 -1.07 1.21
H -1.58 1.26 -0.93
H -0.11 1.96 -0.24
H 2.30 1.20 -0.89
H 2.62 -0.34 -1.71
H 1.91 -0.35 -0.09

Bond lengths, start to saddle to product (Å; atoms in order): C1–O7 2.67, 2.06, 1.46